Loss of hydrogen bromide, calculated reaction energy (gas phase, no zero-point energy; products apart; closed-shell steps only; from a machine-learned potential)

(reaction energy; kcal/mol)
CC(Br)CC(F)F | Br.C=CCC(F)F | 21.9 ± 0.5
CC(C)(C)CCBr | Br.CC1(C)CCC1 | 24.6 ± 0.5
CC#CC(C)Br | Br.C=CC#CC | 18.9 ± 0.5
C=CCCC(Br)CC | Br.C=CCC/C=C/C | 22.5 ± 0.6
CCCC(Br)CO | Br.CCC/C=C\O | 19.7 ± 0.5
SCCBr | Br.C1CS1 | 18.9 ± 0.3
FCCC(Br)Br | Br.FC/C=C/Br | 20.8 ± 0.4
COc1ccc(C(Br)CCN)cc1 | Br.COc1ccc(/C=C/CN)cc1 | 20.0 ± 0.9
C[C@H](Br)[C@H]1CO1 | Br.C=CC1CO1 | 23.1 ± 0.5
CCC(Br)CS(C)(=O)=O | Br.CC/C=C/S(C)(=O)=O | 21.2 ± 0.7
COCC(Br)CO | Br.COC/C=C/O | 19.7 ± 0.5
FCC(Br)CC(F)F | Br.FC/C=C\C(F)F | 24.5 ± 0.6
CCCC(S)Br | Br.CCCC=S | 18.1 ± 0.5
OCC(Br)c1ccncc1 | Br.O/C=C/c1ccncc1 | 15.2 ± 0.7
CC(C)CC(Br)CC(=O)O | Br.CC(C)C/C=C/C(=O)O | 19.4 ± 0.7